Computed reactions and their energies (gas phase, no zero-point energy; reactants and products apart; from a machine-learned potential, ±0.6 kcal/mol)

From CO[C@@]1(O)CC[C@]1(C)Cl

| product | reaction energy (kcal/mol) |
|---|---|
| CC1(Cl)CCC1=O.CO | 15 |
| C=C1CCC1(O)OC.Cl | 26 |
| COC1(O)CC=C1C.Cl | 28 |
| COC(=O)CCC(C)Cl | -27 |
| CCC(C)(Cl)C(=O)OC | -23 |
| C=C(C)Cl.C=C(O)OC | 24 |

* * *

From BrC1=CCS1.CC(Br)C1=NC1

| product | reaction energy (kcal/mol) |
|---|---|
| C[C@@H](Br)[C@@]1([C@@]2(Br)C=CS2)CN1 | -29 |
| C[C@@H](Br)[C@]1([C@]2(Br)C=CS2)CN1 | -29 |
| C/C(Br)=C1/CN1[C@@H]1CS[C@H]1Br | -21 |

* * *

From C#CC(C)CCC(=C)C

| product | reaction energy (kcal/mol) |
|---|---|
| CC1=C=CC(C)(C)CC1 | 4 |
| C=C1C=C(C)CCC1C | -40 |
| C#C.C=C(C)C/C=C/C | 27 |